Computed reactions, easiest found (gas phase, no zero-point energy; products apart; ±3 kJ/mol)

**C/C=C(\C(C)(C)S)C1(C)CC1**
→ C=CC(=C(C)C)C1(C)CC1.S: barrier 211 kJ/mol; energy change +58 kJ/mol
→ C=C(C)/C(=C\C)C1(C)CC1.S: barrier 254 kJ/mol; energy change +59 kJ/mol
→ C/C=C/C1(C)CC1.CC(C)=S: barrier 342 kJ/mol; energy change +53 kJ/mol